Calculated reactions, lowest barriers found (electronic energies, gas phase; reactants and products apart; closed-shell steps only)

reaction, barrier, reaction energy (kJ/mol)
CC/C=N/C.[N-]=[N+]=N>>CCC(N=[N+]=[N-])NC  23 ± 2  -64 ± 2
CC/C=N/C.[N-]=[N+]=N>>CCC1NN=NN1C  100 ± 2  -47 ± 2
CC/C=N/C.[N-]=[N+]=N>>CC/C=[N+](/C)[N-]N=N  117 ± 2  90 ± 2
C=NCC1CO1>>C=NCCC=O  250 ± 2  -96 ± 2
C=NCC1CO1>>C=NCC(C)=O  256 ± 9  -117 ± 2
C=NCC1CO1>>C=N/C=C/CO  268 ± 2  -57 ± 2
C=NCC1CO1>>C=N/C=C\CO  273 ± 2  -63 ± 2
C=NCC1CO1>>C=[NH+][CH-]C1CO1  296 ± 2  117 ± 2
C1=NN[SiH2]C1.C=CC(Cl)C=P>>C=C[C@@H](Cl)[C@H](P)[Si@@H]1CC=NN1  143 ± 3  -145 ± 3
C#CCCN=C.C=CN(C)C>>C=NCC=C=CC(C)N(C)C  153 ± 3  -85 ± 3
C#CCCN=C.C=CN(C)C>>C#CCC/N=C/C(C)N(C)C  256 ± 3  -103 ± 3
C=NCOC(F)(F)F.Cl>>FC(F)(F)OCNCCl  68 ± 3  -72 ± 3
C=NCOC(F)(F)F.Cl>>C=N.FC(F)(F)OCCl  257 ± 3  34 ± 3
C=NCOC(F)(F)F.Cl>>CN(Cl)COC(F)(F)F  286 ± 9  40 ± 3
C=NCOC(F)(F)F.Cl>>FC(F)(F)OC/N=C\Cl.[H][H]  306 ± 3  63 ± 3
CNOC1C=C1OC=N>>C#N.CNOC1CC1=O  156 ± 3  -27 ± 3
CNOC1C=C1OC=N>>CN=O.N=COC1=CC1  185 ± 3  91 ± 3
CNOC1C=C1OC=N>>C=N.N=COC1=CC1O  255 ± 3  -84 ± 3
C#C/C=N\C.C=COC>>C#C[C@@H](N=C)[C@@H](C)OC  151 ± 3  -84 ± 3
C#C/C=N\C.C=COC>>COC1C=C=CN(C)C1  177 ± 9  -42 ± 3
C#C/C=N\C.C=COC>>C=C(C=C=CNC)OC  267 ± 3  -98 ± 3
C/N=C/c1ccccc1.C=[O+][O-]>>CN1COOC1c1ccccc1  -17 ± 4  -226 ± 4
C/N=C/c1ccccc1.C=[O+][O-]>>C/N=C/[C@@]12C=CC=C[C@@H]1COO2  22 ± 4  -126 ± 4
C/N=C/c1ccccc1.C=[O+][O-]>>C/N=C/C1=C[C@@H]2OOC[C@@H]2C=C1  27 ± 4  -138 ± 4
C/N=C/c1ccccc1.C=[O+][O-]>>C/N=C/C1=C[C@@H]2COO[C@@H]2C=C1  34 ± 4  -138 ± 4
C/N=C/c1ccccc1.C=[O+][O-]>>C/N=C/C1=CC=C[C@@H]2COO[C@H]12  34 ± 4  -135 ± 4
C/N=C/c1ccccc1.C=[O+][O-]>>C/N=C/[C@@]12C=CC=C[C@@H]1OOC2  40 ± 4  -112 ± 4